Computed reactions, easiest found (electronic energies, gas phase; reactants and products apart)

product, reaction energy, barrier (kcal/mol)

O[SiH2]/N=C\C=C=S
O/[SiH]=N\C=C/C=S	7.8 ± 0.5	18.1 ± 0.5  ([1,5] hydrogen shift)
O[SiH]1N=CC=[C-][SH+]1	27.9 ± 0.5	43.1 ± 0.5
S=C1CC=N[SiH2]O1	-14.0 ± 0.5	55.2 ± 0.5
O[SiH2]/N=C\C#CS	17.5 ± 0.5	63.4 ± 0.5

---

C1=CC2=C(C2)[SiH2]1
C1=C2CC2=[SiH]C1	14.3 ± 0.4	36.1 ± 0.4  ([1,5] hydrogen shift)
C1=[SiH]C2CC2=C1	2.2 ± 0.4	39.5 ± 0.4  ([1,5] hydrogen shift)
C1#C[SiH2]C=CC1	-21.4 ± 0.4	56.4 ± 2.0
C1=C2C=C2[SiH2]C1	6.8 ± 0.4	87.5 ± 0.5  ([1,5] hydrogen shift)

---

C=C(C)/C(=C\COF)B(C)C
CB(C)C1=C(C)COC=C1.F	-80.0 ± 0.8	18.6 ± 0.9  (loss of hydrogen fluoride)
C=C(C)/C(=C\C=O)B(C)C.F	-75.1 ± 0.8	37.5 ± 0.8  (loss of hydrogen fluoride)

---

COOc1cccc(COC(C)=O)c1
C=O.CC(=O)OCC1=CC=CC(=O)C1	-29.2 ± 0.6	20.5 ± 0.6  (loss of formaldehyde)

---

COC=C1CC1.CSCN=S
COC(S/N=C\SC)C1CC1	-54.9 ± 2.1	17.6 ± 2.1  (addition)

---

C=C[C@]1(N=C)N[C@H](O)O1
C=CC(=N)N=C.O=CO	-9.2 ± 0.6	30.3 ± 0.6  (retro-[2+2] cycloaddition)
C=CC(=O)N=C.N=CO	-5.6 ± 0.6	37.8 ± 0.6  (retro-[2+2] cycloaddition)
C#N.C/C=C1\NC(O)O1	3.8 ± 0.6	45.4 ± 0.6  (loss of hydrogen cyanide)